Isomers by computed energy, kcal/mol (gas phase, electronic energies; best shapes found; machine-learned potential)

CCCSC(=O)CS  0.0
CCCOC(=S)CS  13.4 ± 0.6
CCCOC1(S)CS1  25.5 ± 0.6
CCCO/C(S)=C\S  26.9 ± 0.6

CC1CC(=N)CCN1  0.0
CC1=NCNC(C)C1  1.6 ± 0.6
C=C1CC(C)NCN1  7.9 ± 0.6
C=NC(C)CC(C)=N  15.7 ± 0.6
C=NC(C)CC(=C)N  20.0 ± 0.6
C=C(C)NC/N=C/C  20.4 ± 0.6
C=NC(=C)CC(C)N  22.9 ± 0.6
C=CCC(=C)NCN  24.2 ± 0.6
C=C1[CH-]C(C)NC[NH2+]1  67.1 ± 0.6

COCCC(=S)OCS(C)(=O)=O  0.0
COC/C=C(/S)OCS(C)(=O)=O  11.5 ± 0.8
COCC1C(=S)OCS1(C)(=O)O  47.3 ± 0.9
COCCC(=S)OC=S(C)(=O)O  54.4 ± 0.8

O=C(O)COC(=S)CS  0.0
O=C1COC(S)(CS)O1  1.7 ± 0.6
O=C(CO)OC(=S)CS  12.6 ± 0.6
O=C(O)CO/C(S)=C/S  15.1 ± 0.6
OC1(O)CO/C(=C\S)S1  18.3 ± 0.6
O=C1COC(CS)SO1  23.1 ± 0.6
OC(O)=COC(=S)CS  27.2 ± 0.6
O=C(O)/C=[O+]\C([S-])CS  60.7 ± 2.1

O[C@H]1CCO[C@]1(S)CBr  0.0
OCCCOC(=S)CBr  6.5 ± 0.6
BrCC1OCCCOS1  20.8 ± 0.6

CSC(=O)CCCO  0.0
COC(=S)CCCO  14.8 ± 0.6
COC1CCCOS1  30.4 ± 0.6
CO/C(S)=C/CCO  31.4 ± 0.6